Addition: 15 computed examples (electronic energies, gas phase; relative to separate molecules; closed-shell steps only; from a machine-learned potential)

(reaction energy, barrier; kcal/mol)
BC.O=[N+]([O-])CCl | CBO[NH+]([O-])CCl | -37.6 ± 0.5 | 15.5 ± 0.5
N#CCCl.Oc1ccccc1 | N=C(CCl)C1C=CC=CC1=O | 6.8 ± 0.8 | 30.1 ± 0.8
CN=[N+]=[N-].SCCl | CN[N+](=[N-])SCCl | 12.1 ± 0.5 | 35.5 ± 0.6
O=CO.OCCCl | OC(O)OCCCl | -0.3 ± 0.5 | 37.9 ± 0.5
BC.ClCc1ccccc1 | CBC1C=CCC(CCl)=C1 | -1.3 ± 0.7 | 39.4 ± 0.8
BO.ClCOc1ccccc1 | OBC1(OCCl)C=CCC=C1 | 7.0 ± 0.8 | 49.0 ± 0.8
C=COC.ClCc1ccco1 | COCCC1C=CO/C1=C/Cl | -3.9 ± 0.8 | 49.1 ± 0.8
COc1ccc(CCl)cc1.O=CO | COC1=CC=C(CCl)CC1OC=O | 14.4 ± 0.9 | 51.0 ± 0.9
C=CC(=C)C.CP(C)CCl | C=C(C)[C@@H](C)[C@@H](Cl)P(C)C | -20.6 ± 0.7 | 53.8 ± 2.1
C#CNCN=S.CCCSPC | CCCSPCC[C]NCN=S | -5.8 ± 2.2 | 54.1 ± 2.2
N#CCCl.Oc1ccccc1 | OC1(N=C=CCl)C=CC=CC1 | 37.7 ± 0.8 | 58.8 ± 0.8
C=CC=C.ClCc1ccccc1 | C=C/C=C\C1C=CCC=C1CCl | 8.5 ± 0.8 | 62.5 ± 0.9
N#CCCl.[SiH4] | N=C([SiH3])CCl | -13.1 ± 0.3 | 63.8 ± 0.5
C=COC.CCl | COC(C)CCl | -22.8 ± 0.4 | 85.8 ± 0.4
C=P(C)(C)C.OB(O)CCl | C[PH](C)(C)CC(Cl)B(O)O | 5.8 ± 0.7 | 92.1 ± 0.7